Calculated relative energies of isomers, kcal/mol (gas phase, no zero-point energy; best shapes found; from a machine-learned potential, ±0.6 kcal/mol)

CC(=O)N(C)C(=O)C=O < CN(CC=O)C(=O)C=O < CN(C(=O)C=O)C1CO1 < COC/C=N\C(=O)C=O < CN1C(=O)[C@@H](O)[O+]2[CH-][C@@H]12 < CN(C(=O)C=O)C1[CH-][OH+]1
0.0, 16.1, 36.0, 36.9, 86.5, 100.4